Calculated barriers (gas phase, no zero-point energy; relative to separate molecules; closed-shell steps only)

C=CC#C/N=[C:1]1/C=[CH:2][CH2:3][O:4]1 → C=CC#CN=[C:1]=C[CH2:2][CH:3]=[O:4] (rearrangement): broken C1–O4, C3–H5; formed C2–H5; barrier 61.0 ± 0.7 kcal/mol

C=C[C:1]#C/N=C1/C=C[CH2:2][O:3]1 → C=C[C:1]1=C=N/C(=C/C=[CH2:2])[O:3]1 ([1,7] shift of a group): broken C2–O3; formed C1–O3; barrier 79.1 ± 2.2 kcal/mol

C=CC#C/N=[C:1]1/C=C[CH2:2][O:3]1 → C=CC#CN=[C:1]=C/C=[CH:2]\[OH:3] (rearrangement): broken C1–O3, C2–H4; formed O3–H4; barrier 80.3 ± 0.7 kcal/mol

C=[CH:1]C#C/N=[C:2]1/C=CCO1 → C=[C:1]=C=C=N[CH:2]1C=CCO1 ([1,5] hydrogen shift): broken C1–H3; formed C2–H3; barrier 90.5 ± 0.7 kcal/mol

---

CC([CH:3](C)[O:2][CH2:1]C)=[O:4] → C/C(=[CH:3]\C)[OH:4].C[CH:1]=[O:2] (loss of acetaldehyde): broken C1–H5, O2–C3; formed O4–H5; barrier 58.4 ± 0.3 kcal/mol

CCOC(C)C([CH3:1])=[O:2] → CCOC(C)C(=[CH2:1])[OH:2] ([1,3] hydrogen shift): broken C1–H3; formed O2–H3; barrier 68.1 ± 0.3 kcal/mol

CC[O:1][CH:2](C(C)=O)[CH3:3] → CC(=O)[CH:2]=[CH2:3].CC[OH:1] (loss of ethanol): broken O1–C2, C3–H4; formed O1–H4; barrier 70.3 ± 0.4 kcal/mol

CC(=O)C(C)[O:3][CH2:2][CH3:1] → CC(=O)C(C)[OH:3].[CH2:1]=[CH2:2] (loss of ethylene): broken C1–H4, C2–O3; formed O3–H4; barrier 71.2 ± 0.3 kcal/mol

CCO[CH:1](C)C(C)=[O:2] → CCO/[C:1](C)=C(\C)[OH:2] ([1,3] hydrogen shift): broken C1–H3; formed O2–H3; barrier 71.5 ± 0.3 kcal/mol

CC(OC[CH3:1])[C:2](C)=[O:3] → C[C@H]1OC[CH2:1][C@:2]1(C)[OH:3] (rearrangement): broken C1–H4; formed C1–C2, O3–H4; barrier 77.3 ± 0.3 kcal/mol

---

C[CH:1]1C=C(N)[O:2][CH2:3][O:4]1 → C/[CH:1]=C/C(N)=[O:2].[CH2:3]=[O:4] (retro-[4+2] cycloaddition): broken C1–O4, O2–C3; barrier 26.9 ± 0.6 kcal/mol

CC1C=[C:1]([NH2:2])[O:3]CO1 → CC(C=[C:1]=[NH:2])OC[OH:3] (rearrangement): broken C1–O3, N2–H4; formed O3–H4; barrier 66.5 ± 0.6 kcal/mol

---

BN1C(=C)CN(O)[C:1]1([CH3:2])[F:3] → BN1C(=C)CN(O)[C:1]1=[CH2:2].[FH:3] (loss of hydrogen fluoride): broken C1–F3, C2–H4; formed F3–H4; barrier 43.5 ± 0.7 kcal/mol

BN1C(=C)[CH2:1][N:2]([OH:3])C1(C)F → BN1C(=C)[CH:1]=[N:2]C1(C)F.[OH2:3] (loss of water): broken C1–H4, N2–O3; formed O3–H4; barrier 58.3 ± 0.7 kcal/mol

B[N:1]1C(=[CH2:2])CN(O)[C:3]1(F)[CH3:4] → B[N:1]=C(CN(O)[C:3](F)=[CH2:4])[CH3:2] (rearrangement): broken N1–C3, C4–H5; formed C2–H5; barrier 81.7 ± 0.8 kcal/mol

---

C/[C:1](CCN[OH:3])=[CH:2]/N → C[C:1]1([CH2:2]N)CCN[O:3]1 (rearrangement): broken O3–H4; formed C1–O3, C2–H4; barrier 61.7 ± 0.6 kcal/mol

C/C(=C/N)C[CH2:1][NH:2][OH:3] → C/C(=C/N)C[CH:1]=[NH:2].[OH2:3] (loss of water): broken C1–H4, N2–O3; formed O3–H4; barrier 63.2 ± 0.6 kcal/mol

C/C(=C/[NH2:1])[CH2:2][CH2:3]NO → CC(C=[NH:1])=[CH2:2].ON[CH3:3] (fragmentation): broken N1–H4, C2–C3; formed C3–H4; barrier 73.2 ± 0.6 kcal/mol

---

C/C=C(/Br)[BH2:3].N=[C:1]1N(Cl)[O:2]1 → C/C=C(/Br)[BH2-:3][O:2][N+](Cl)=[C:1]=N (two become one): broken C1–O2; formed O2–B3; barrier 12.0 ± 0.7 kcal/mol

---

C[N:1]=C=[N:2][CH:3](CCF)[CH3:4] → C[NH:1]C#[N:2].FCC[CH:3]=[CH2:4] (fragmentation): broken N2–C3, C4–H5; formed N1–H5; barrier 49.8 ± 0.7 kcal/mol

C[N:1]=C=[N:2][CH:3](C)[CH2:4]CF → C/[CH:3]=[CH:4]\CF.C[NH:1]C#[N:2] (fragmentation): broken N2–C3, C4–H5; formed N1–H5; barrier 50.5 ± 0.7 kcal/mol

CN=C=NC(C)[CH2:1][CH2:2][F:3] → CN=C=NC(C)[CH:1]=[CH2:2].[FH:3] (loss of hydrogen fluoride): broken C1–H4, C2–F3; formed F3–H4; barrier 62.6 ± 0.6 kcal/mol

CN=[C:1]=N[CH:2](C)[CH2:3][CH2:4]F → C/N=[CH:1]/N=[CH:2]/C.F[CH:4]=[CH2:3] (fragmentation): broken C2–C3, C4–H5; formed C1–H5; barrier 64.7 ± 0.6 kcal/mol

CN=[C:1]=N[CH:2](C)[CH2:3][CH2:4]F → C/N=[CH:1]\N=[CH:2]\C.F[CH:4]=[CH2:3] (fragmentation): broken C2–C3, C4–H5; formed C1–H5; barrier 65.2 ± 0.6 kcal/mol

CN=C=[N:1][CH:2](C)[CH2:3]CF → C/[CH:2]=[CH:3]/CF.CN=C=[NH:1] (fragmentation): broken N1–C2, C3–H4; formed N1–H4; barrier 72.9 ± 0.6 kcal/mol

---

CC1(NO)C[NH:1]1.OC/[CH:2]=[CH:3]/[SiH3] → C[C@@]1(NO)C[N:1]1[C@@H:3]([SiH3])[CH2:2]CO (addition): broken N1–H4; formed N1–C3, H4–C2; barrier 76.5 ± 0.8 kcal/mol

---

CC[C@@]1(C)S[C@H:1]2[CH2:2][C@]1(C)C[O:3]2 → CC[C@@]1(C)S[CH:1]=[CH:2][C@]1(C)C[OH:3] (rearrangement): broken C1–O3, C2–H4; formed O3–H4; barrier 68.0 ± 0.9 kcal/mol

CC[C@]1(C)S[C@H]2OC[C@:2]1([CH3:3])[CH2:1]2 → CC[C@]1(C)S[C@H]([CH3:1])OC[C:2]1=[CH2:3] (rearrangement): broken C1–C2, C3–H4; formed C1–H4; barrier 104.1 ± 0.8 kcal/mol

CC[C@:1]1(C)S[C@H]2OC[C@:3]1(C)[CH2:2]2 → CC[C@H:1](C)S[C@H]1OC[C:3](C)=[CH:2]1 (rearrangement): broken C1–C3, C2–H4; formed C1–H4; barrier 107.3 ± 0.8 kcal/mol

---

C=CN/[N:1]=C/[OH:2].CN1C(=S)[C:3]1=[O:4] → C=CN[N:1](C=[O:2])[C:3]1([OH:4])C(=S)N1C (addition): broken O2–H5; formed N1–C3, H5–O4; barrier 5.2 ± 0.8 kcal/mol

CN1C(=O)[C:3]1=[S:4].O/C=N/[NH:2]C=[CH2:1] → CN1C(=O)[CH:3]1[S:4][CH2:1]/C=[N:2]/N=C/O (addition): broken N2–H5; formed C1–S4, H5–C3; barrier 18.4 ± 0.9 kcal/mol

---

C=C1[C@@H:1](S)[C@@H:2]1/N=C\[SH:3] → C=C([CH2:1]S)/[CH:2]=N/C=[S:3] (rearrangement): broken C1–C2, S3–H4; formed C1–H4; barrier 26.1 ± 0.6 kcal/mol

S[C@@H]1[C:2](=[CH2:1])[C@H:3]1/N=[CH:4]\S → SC([C:2]#[CH:1])/[CH:3]=N/[CH2:4]S (rearrangement): broken C1–H5, C2–C3; formed C4–H5; barrier 53.6 ± 0.6 kcal/mol

---

C[C@:1]12C[C@@H:2](Br)[C@@:3]1(N)C2 → C[CH:1]1C[C:2](Br)=[C:3](N)C1 (rearrangement): broken C1–C3, C2–H4; formed C1–H4; barrier 56.9 ± 0.6 kcal/mol

C[C@]12C[C@@H](Br)[C@@:1]1([NH2:2])[CH2:3]2 → CC1([CH3:3])CC(Br)[C:1]1=[NH:2] (rearrangement): broken C1–C3, N2–H4; formed C3–H4; barrier 86.8 ± 0.6 kcal/mol